Calculated reactions, lowest barriers found (gas phase, electronic energies; relative to separate molecules; products apart, ions in contact; closed-shell steps only)

reactant: BO.S=C=S
product: OBSC=S
reaction energy: -19.6 ± 0.3 kcal/mol
barrier: 30.3 ± 0.3 kcal/mol

reactant: BO.S=C=S
product: S=C1[OH+][BH2-]S1
reaction energy: +27.1 ± 0.3 kcal/mol
barrier: 33.8 ± 0.3 kcal/mol

reactant: BO.S=C=S
product: OBC(=S)S
reaction energy: -8.1 ± 0.4 kcal/mol
barrier: 47.2 ± 0.4 kcal/mol

reactant: BO.S=C=S
product: BOC(=S)S
reaction energy: +13.8 ± 0.3 kcal/mol
barrier: 51.5 ± 0.3 kcal/mol

reactant: BO.S=C=S
product: BOSC=S
reaction energy: +28.9 ± 0.3 kcal/mol
barrier: 82.1 ± 0.4 kcal/mol

---

reactant: O=C1CSP1.O=CCC1CC1
product: OC1(O/C=C\C2CC2)CSP1
reaction energy: -0.6 ± 0.8 kcal/mol
barrier: 33.4 ± 0.8 kcal/mol

---

reactant: CCNC(C)COC
product: CC[NH2+]C(C)[CH-]OC
reaction energy: +67.3 ± 0.6 kcal/mol
barrier: 71.0 ± 0.6 kcal/mol

reactant: CCNC(C)COC
product: C.C=NC(C)COC
reaction energy: +17.1 ± 0.6 kcal/mol
barrier: 87.0 ± 2.1 kcal/mol

reactant: CCNC(C)COC
product: C.CC/N=C/COC
reaction energy: +16.1 ± 0.6 kcal/mol
barrier: 87.4 ± 2.1 kcal/mol

---

reactant: C=NCC(C)(C)N
product: C=NC.CC(C)=N
reaction energy: +18.2 ± 0.5 kcal/mol
barrier: 51.3 ± 0.5 kcal/mol

reactant: C=NCC(C)(C)N
product: CC1(C)CNCN1
reaction energy: -7.0 ± 0.5 kcal/mol
barrier: 55.6 ± 0.5 kcal/mol

reactant: C=NCC(C)(C)N
product: C=C(C)N.C=NC
reaction energy: +22.1 ± 0.5 kcal/mol
barrier: 61.0 ± 0.5 kcal/mol

reactant: C=NCC(C)(C)N
product: C=[NH+][CH-]C(C)(C)N
reaction energy: +29.8 ± 0.5 kcal/mol
barrier: 63.6 ± 0.5 kcal/mol

reactant: C=NCC(C)(C)N
product: CC1(C)CN1CN
reaction energy: +13.5 ± 0.5 kcal/mol
barrier: 71.3 ± 0.5 kcal/mol

reactant: C=NCC(C)(C)N
product: C=NCC(=C)C.N
reaction energy: +18.4 ± 0.5 kcal/mol
barrier: 73.1 ± 0.5 kcal/mol

reactant: C=NCC(C)(C)N
product: C.C=NCC(C)=N
reaction energy: +15.8 ± 0.5 kcal/mol
barrier: 88.3 ± 2.1 kcal/mol

---

reactant: CC(=O)[NH2+]C[SiH3]
product: C/C(O)=[NH+]/C[SiH3]
reaction energy: -13.6 ± 0.4 kcal/mol
barrier: 39.2 ± 0.4 kcal/mol

reactant: CC(=O)[NH2+]C[SiH3]
product: C/C(O)=[NH+]\C[SiH3]
reaction energy: -11.0 ± 0.4 kcal/mol
barrier: 39.2 ± 0.4 kcal/mol

reactant: CC(=O)[NH2+]C[SiH3]
product: CC(=O)[NH+]1C[SiH2]1.[H][H]
reaction energy: +26.8 ± 0.4 kcal/mol
barrier: 49.2 ± 0.4 kcal/mol

reactant: CC(=O)[NH2+]C[SiH3]
product: CC(=[NH2+])OC[SiH3]
reaction energy: -8.8 ± 0.4 kcal/mol
barrier: 54.6 ± 0.4 kcal/mol

reactant: CC(=O)[NH2+]C[SiH3]
product: CC1(O[SiH3])C[NH2+]1
reaction energy: -12.0 ± 0.4 kcal/mol
barrier: 63.3 ± 0.5 kcal/mol

reactant: CC(=O)[NH2+]C[SiH3]
product: C=C(O)[NH2+]C[SiH3]
reaction energy: +9.8 ± 0.4 kcal/mol
barrier: 78.2 ± 0.5 kcal/mol

reactant: CC(=O)[NH2+]C[SiH3]
product: C.[O+]#CNC[SiH3]
reaction energy: +27.3 ± 0.4 kcal/mol
barrier: 80.1 ± 0.4 kcal/mol

reactant: CC(=O)[NH2+]C[SiH3]
product: C[C@]1(O)[NH2+][C@H]1[SiH3]
reaction energy: +8.0 ± 0.4 kcal/mol
barrier: 84.6 ± 2.1 kcal/mol

---

reactant: C=NC1CC=N1.N#CSN1CP1
product: C1=N/C(=N\C/N=C/SN2CP2)C1
reaction energy: -14.9 ± 0.9 kcal/mol
barrier: 30.3 ± 0.8 kcal/mol